Easiest reactions found, calculated (electronic energies, gas phase; reactants and products apart)

C=NCSC(C)=S
* CC1SC=NCS1, barrier 2.34 ± 0.02 eV, ΔE = -0.60 ± 0.02 eV
* C=NCSC(=C)S, barrier 2.75 ± 0.02 eV, ΔE = 0.52 ± 0.02 eV  ([1,3] hydrogen shift)
* C=NC=S.CC=S, barrier 2.96 ± 0.02 eV, ΔE = 1.20 ± 0.02 eV
* CC1(S)C=NCS1, barrier 3.13 ± 0.02 eV, ΔE = -0.58 ± 0.02 eV
* C#N.C=S.CC=S, barrier 3.17 ± 0.02 eV, ΔE = 1.66 ± 0.02 eV
* C=C=S.C=NCS, barrier 3.42 ± 0.02 eV, ΔE = 1.58 ± 0.02 eV

CC(C)(S)CC(=S)C=S
* CC1(C)CC(=S)C(S)S1, barrier 1.22 ± 0.03 eV, ΔE = -0.77 ± 0.03 eV
* CC1(C)C/C(=C\[S-])[SH+]S1, barrier 1.49 ± 0.09 eV, ΔE = 0.75 ± 0.03 eV
* C=C(C)S.C=C(S)C=S, barrier 2.04 ± 0.03 eV, ΔE = 0.97 ± 0.03 eV
* CC(C)(S)/C=C1/SC1S, barrier 2.08 ± 0.03 eV, ΔE = 0.41 ± 0.03 eV
* CC(C)(S)CC(S)=C=S, barrier 2.37 ± 0.09 eV, ΔE = 0.19 ± 0.03 eV  ([1,3] hydrogen shift)
* CC1(S)CS/C(=C\S)C1, barrier 2.87 ± 0.03 eV, ΔE = -0.78 ± 0.03 eV

C#CCC=O.C/C(F)=C(\O)Br
* C=C(CC=O)C(C)(F)C(=O)Br, barrier 0.79 ± 0.03 eV, ΔE = -2.52 ± 0.03 eV  (addition)
* CC(F)(/C=C/CC=O)C(=O)Br, barrier 0.89 ± 0.03 eV, ΔE = -2.48 ± 0.03 eV  (addition)
* C[C@](F)(C=C=CC=O)[C@H](O)Br, barrier 1.59 ± 0.04 eV, ΔE = -1.58 ± 0.03 eV  (addition)
* C=C(F)C(O)(Br)C(=C)CC=O, barrier 1.62 ± 0.03 eV, ΔE = -1.88 ± 0.03 eV  (addition)

CCSC(=O)C(=O)C(N)=O
* CCSC(=O)C(=O)C(=N)O, barrier 2.17 ± 0.03 eV, ΔE = 0.55 ± 0.03 eV  ([1,3] hydrogen shift)
* C=C.NC(=O)C(=O)C(O)=S, barrier 2.26 ± 0.03 eV, ΔE = 1.23 ± 0.03 eV  (loss of ethylene)
* CCSC(=O)C1(O)OC1=N, barrier 2.31 ± 0.03 eV, ΔE = 1.62 ± 0.03 eV
* CCSC(=O)C1(O)NC1=O, barrier 2.53 ± 0.03 eV, ΔE = 1.52 ± 0.03 eV
* CCOC(=S)C(=O)C(N)=O, barrier 2.53 ± 0.03 eV, ΔE = 0.42 ± 0.03 eV  ([1,3] shift of a group)
* CCSC1(O)OC(=N)C1=O, barrier 2.55 ± 0.03 eV, ΔE = 1.48 ± 0.03 eV
* CCSC(O)=C=O.N=C=O, barrier 2.62 ± 0.03 eV, ΔE = 1.65 ± 0.03 eV  (loss of isocyanic acid)